Calculated barriers (gas phase, electronic energies; relative to separate molecules; closed-shell steps only; ±0.6 kcal/mol)

CCN(C)C(=O)SC
1. C/N=C(/O)SC.C=C; barrier 63 kcal/mol  (loss of ethylene)
2. CCN(C)C(=S)OC; barrier 65 kcal/mol  ([1,3] shift of a group)
3. C/N=C(\O)SC.C=C; barrier 71 kcal/mol  (loss of ethylene)
4. C=C.CNC(=O)SC; barrier 86 kcal/mol  (loss of ethylene)
5. C/C=N\C.CSC=O; barrier 93 kcal/mol
6. C=S.CCN(C)C=O; barrier 106 kcal/mol

* * *

CC1C(O)=C1S.OC=C=C(O)Br
1. CC1C(O)=C1S.O=C/C=C(\O)Br; barrier 7 kcal/mol

* * *

CCCO/C(F)=N\C(=O)N=O
1. CCCO/C(N=O)=N\C(=O)F; barrier 46 kcal/mol  ([1,5] shift of a group)
2. C[C@H]1CO[C@H](F)N=C(N=O)O1; barrier 74 kcal/mol
3. CCC=O.O=NC(=O)/N=C/F; barrier 76 kcal/mol

* * *

C=C[C@]1(C)C[C@@H]1C=C=O
1. CC1=CCC(=O)C=CC1; barrier 21 kcal/mol  ([3,3] sigmatropic shift)
2. C[C@@H]1[C@@]2(C=C=O)C[C@@]12C; barrier 113 kcal/mol